Computed reactions and their energies (gas phase, no zero-point energy; closed-shell steps only; from a machine-learned potential, ±0.03 eV)

CC(=O)CC1=NNCC1

| product | reaction energy (eV) |
|---|---|
| CC(=O)/C=C1\CCNN1 | 0.31 |
| C=[NH+][N-]C(=C)CC(C)=O | 1.58 |
| CC(=O)C[C-]1CCN=[NH+]1 | 1.07 |
| C=C(O)CC1=NNCC1 | 0.44 |
| CC(=O)CC1CCN=N1 | 0.14 |


CC(C)(C)C1=NNCC1

| product | reaction energy (eV) |
|---|---|
| CC(C)(C)C1=CC[NH2+][N-]1 | 1.76 |
| C=[NH+][N-]C(=C)C(C)(C)C | 1.68 |
| CC(C)(C)[C-]1CCN=[NH+]1 | 1.15 |
| C=CC(N=N)C(C)(C)C | 1.10 |
| C/C=C(\N=N)C(C)(C)C | 1.02 |
| CC(C)(C)C1CCN=N1 | 0.15 |